Hydrogen shift, carried by another molecule, calculated barrier and reaction energy (gas phase, no zero-point energy; reactants and products apart; closed-shell steps only; machine-learned potential)

(barrier, reaction energy; kJ/mol)
BrCC1C=CN1.OC#CCP | BrCC1C=CN1.O=C=CCP | 38 ± 3 | -123 ± 3
C=C=Cc1ccco1.CN | CC#Cc1ccco1.CN | 184 ± 3 | -8 ± 3
C=C=C.CN | C#CC.CN | 201 ± 2 | -6 ± 1
C#[N+][O-].C=C=C | C=C=C.[C-]#[N+]O | 246 ± 2 | +61 ± 2
C/C(N)=C(/C)Cl.C=CCC1CS1 | C=CCC1CS1.CC(=N)C(C)Cl | 296 ± 4 | -13 ± 4
C#[N+][O-].C=C=CBr | C=C=CBr.[C-]#[N+]O | 299 ± 2 | +61 ± 2